Isomers by computed energy, kcal/mol (gas phase, no zero-point energy; best shapes found; machine-learned potential, ±0.6 kcal/mol)

CC1(C)CCC(C)(F)/C1=C\O  0.0
CCC(C)(C)/C(C=O)=C(/C)F  15.0
C=C(F)/C(=C\O)C(C)(C)CC  21.1
CCC(C)(C)[C@@]1(C=O)C[C@H]1F  26.1

CC#CCC1CCC(N)=N1  0.0
CC#C/C=C\CCC(=N)N  14.1
CC1=C=CC(N)CCC1=N  20.1
CC1=C=C[C@@H]2CC[C@@]1(N)N2  34.1

C/C(N=C=O)=C(\F)S  0.0
O=C1C/C(=C(\F)S)N1  10.8
OC1=N/C(=C(/F)S)C1  28.1
OC1=[NH+]/C(=C(/F)[S-])C1  49.1

S=C1COC12COC2  0.0
C1OCC12O[C@@H]1S[C@@H]12  4.3
C1OCC12OC21CS1  9.9
C1OCC12SC21CO1  12.0